Computed activation energies (gas phase, electronic energies; relative to separate molecules; closed-shell steps only; machine-learned potential)

NNC(O)(F)SCC#CSS

| product | barrier (kJ/mol) | kind |
|---|---|---|
| F.NNC(=O)SCC#CSS | 95 ± 3 | loss of hydrogen fluoride |
| NNC(=O)F.SCC#CSS | 127 ± 3 |  |
| NNC1(F)O/C(=C/SS)CS1 | 236 ± 3 |  |

CC#CCOS(=O)(=O)OC

| product | barrier (kJ/mol) | kind |
|---|---|---|
| C=C=C(C)OS(=O)(=O)OC | 152 ± 3 | [3,3] sigmatropic shift |
| CC(C)=C1COS(=O)(=O)O1 | 297 ± 3 |  |
| CC(C)=CC=O.O=S(=O)=O | 323 ± 3 |  |
| CC#CC=O.COS(=O)O | 339 ± 3 |  |

N=c1[c-][nH+]c(Br)no1

| product | barrier (kJ/mol) | kind |
|---|---|---|
| N#CBr.N=C=O.[C-]#[NH+] | 129 ± 3 |  |
| N=c1cnc(Br)no1 | 210 ± 3 | [1,2] hydrogen shift |
| Br.[C-]#[N+]OC(=N)C#N | 295 ± 9 | loss of hydrogen bromide |

O[C@]1(OC=S)C[C@@H]1F

| product | barrier (kJ/mol) | kind |
|---|---|---|
| O=C1CC1F.O=CS | 127 ± 2 |  |
| C=C(O)C(F)SC=O | 200 ± 2 |  |
| O=CS[C@@]1(O)C[C@@H]1F | 209 ± 2 | [1,3] shift of a group |
| O=CS.OC1=CC1F | 219 ± 2 |  |
| O=C1CC1F.OC=S | 252 ± 2 |  |
| O=CS.OC1=C(F)C1 | 255 ± 2 |  |

C[C@H]1NNC(=S)[C@H]1S

| product | barrier (kJ/mol) | kind |
|---|---|---|
| C[C@H]1NN[C@@]2(S)S[C@@H]12 | 133 ± 2 |  |
| C[C@H]1NN=C(S)[C@H]1S | 175 ± 2 | [1,3] hydrogen shift |
| C/C=[NH+]/N/C([S-])=C/S | 239 ± 2 | ring opening |
| CC1NNC(S)=C1S | 273 ± 2 | [1,3] hydrogen shift |
| C[C@@H]1[C@H](S)[C@@]2(S)NN12 | 331 ± 3 |  |
| C=CC(S)C(=S)NN | 343 ± 2 |  |

C/C=N/OOC.OC1=CN=NC1

| product | barrier (kJ/mol) | kind |
|---|---|---|
| C=CN(OOC)[C@H]1N=NC[C@@H]1O | 208 ± 4 | addition |

CC(F)C#N.OC1=CS1

| product | barrier (kJ/mol) | kind |
|---|---|---|
| C[C@H](F)C1=N[C@@H]1C(O)=S | 30 ± 3 |  |
| CC(F)C#[N+]/C=C(\O)[S-] | 37 ± 3 |  |

C1=CC2(CN2)O1.CSN=C=C=S

| product | barrier (kJ/mol) | kind |
|---|---|---|
| CS/N=C1/C(=S)[C@H]2[C@@H]1O[C@@]21CN1 | 62 ± 9 | [2+2] cycloaddition |

C=CCC(=O)/C(=C/P)NC

| product | barrier (kJ/mol) | kind |
|---|---|---|
| C=CC[C@]1(O)/C(=N/C)[C@H]1P | 199 ± 3 |  |
| C=CC/C([O-])=C(\CP)[NH+]=C | 201 ± 3 | [1,4] hydrogen shift |

COS(=O)(=O)OCCl

| product | barrier (kJ/mol) | kind |
|---|---|---|
| COCCl.O=S(=O)=O | 278 ± 2 |  |
| C=O.COS(=O)(=O)Cl | 299 ± 2 | loss of formaldehyde |
| C.O=CCl.O=S(=O)=O | 332 ± 2 |  |
| C=O.O=S(O)OCCl | 357 ± 3 | loss of formaldehyde |
| O=S1(O)(OCCl)CO1 | 370 ± 2 |  |

CNC([SiH3])C1(C)N[NH+](C)[BH-]1C

| product | barrier (kJ/mol) | kind |
|---|---|---|
| CBNC.CNC([SiH3])C(C)=N | 159 ± 3 | retro-[2+2] cycloaddition |

C/C(O)=C(/C)C[SiH](C)C

| product | barrier (kJ/mol) | kind |
|---|---|---|
| C[C@H](O)[C@]1(C)C[Si]1(C)C | 249 ± 3 |  |
| CC(=O)C(C)C[SiH](C)C | 259 ± 3 | [1,3] hydrogen shift |
| C=C(C)C(C)O.C=[SiH]C | 264 ± 3 |  |
| C=C=C(C)C[SiH](C)C.O | 341 ± 3 | loss of water |
| C.CC(=C=O)C[SiH](C)C | 379 ± 3 | loss of methane |
| C/C(O)=C(/C)[Si](C)(C)C | 425 ± 3 |  |